Retro-[2+2] cycloaddition: 12 computed examples (gas phase, electronic energies; products apart, ions in contact; closed-shell steps only; machine-learned potential)

(barrier, reaction energy; kcal/mol)
O[B-]1(O)CNO1 → C=N.O=[B-](O)O: 18.3 ± 0.4, -58.5 ± 0.4
NC12NN1CO2 → C=O.NC1=NN1: 36.4 ± 0.4, 15.4 ± 0.4
C[C@H]1O[C@@H](Cl)N1O → C/C=N\O.O=CCl: 40.7 ± 0.5, -8.2 ± 0.5
C[C@]1(O)ON[C@@H]1CS → CC(=O)O.N=CCS: 41.0 ± 2.1, -46.7 ± 0.6
C[C@H]1O[C@@H](Cl)N1O → C/C=N/O.O=CCl: 42.9 ± 0.5, -8.2 ± 0.5
C=N[C@]1(C)OC[C@@H]1C → C=N/C(C)=C\C.C=O: 49.9 ± 0.6, 16.2 ± 0.6
C[Si@H]1NC[C@@H]1F → C=CF.C[SiH]=N: 56.2 ± 0.5, 37.4 ± 0.4
C[C@H]1O[C@](S)(NO)[C@@H]1C → C/C=C/C.O=C(S)NO: 56.7 ± 0.6, -3.0 ± 0.6
CNC1CCN1 → C=C.CNC=N: 56.7 ± 2.0, 3.5 ± 0.4
O=C1C(O)CN1C=S → C=CO.O=C=NC=S: 58.0 ± 0.6, 18.8 ± 0.6
C[C@H]1S[C@@H](O)[C@@]1(N)O → C/C=C(/N)O.OC=S: 60.9 ± 2.1, 16.4 ± 0.6
CN(CCO)[C@H]1C[C@@H](S)[C@@H]1Cl → C=CS.CN(/C=C\Cl)CCO: 66.6 ± 0.8, 23.7 ± 0.8